Calculated barriers (gas phase, electronic energies)

Start: C=C/C=C/C=C/SC
- C=C[C@@H]1C=C[C@H]1SC: barrier 39.2 ± 0.6 kcal/mol
- C=C/C=C/[C@@H]1S[C@H]1C: barrier 69.2 ± 2.1 kcal/mol
- CSC/C=C\C1C=C1: barrier 96.3 ± 0.6 kcal/mol
Start: C=C/C=C\C=C/C#N
- N#CC1C=CC=CC1: barrier 34.8 ± 0.6 kcal/mol
Start: C=C/C=C/C=C\CC=C
- C=C[C@@H]1C=C[C@H]2C[C@H]2C1: barrier 35.1 ± 0.4 kcal/mol
Start: C=C/C=C\C=C/SC
- CSC1C=CC=CC1: barrier 36.3 ± 0.6 kcal/mol
- C/C=C\C=C=CSC: barrier 44.2 ± 0.6 kcal/mol
- C=C[C@@H]1C=C[C@H]1SC: barrier 55.1 ± 0.6 kcal/mol
- CS[C@@H]1C=C[C@H]2C[C@H]21: barrier 59.4 ± 2.1 kcal/mol
- C=C/C=C\C=C.C=S: barrier 80.8 ± 2.1 kcal/mol
Start: C=C/C=C\C=C\CCl
- ClCC1C=CC=CC1: barrier 31.9 ± 0.6 kcal/mol
Start: O=C(O)C\C=C/C=C\C=C\CC(=O)O
- O=C(O)C[C@@H]1C=CC=C[C@H]1CC(=O)O: barrier 35.0 ± 0.6 kcal/mol
Start: CS(=O)\C=C/C=C/C=C/CCl
- C[S+]1[CH-]C=CC(/C=C/CCl)O1: barrier 34.3 ± 0.8 kcal/mol
Start: C=CC\C=C/C=C\C=C\CC(C)=O
- C=CC[C@@H]1C=CC=C[C@H]1CC(C)=O: barrier 36.2 ± 0.5 kcal/mol
Start: C=C/C=C\C=C\C(C)(C)C
- CC(C)(C)C1C=CC=CC1: barrier 31.8 ± 0.4 kcal/mol
Start: C=C/C=C/C=C\S
- C=CC/C=C\C=S: barrier 28.6 ± 0.5 kcal/mol
Start: OC\C=C/C=C/C=C/Cl
- O/C=C/C=C\C/C=C/Cl: barrier 39.3 ± 0.6 kcal/mol
- O[C@@H]1CC=C[C@@H]1/C=C/Cl: barrier 69.2 ± 0.6 kcal/mol
- Cl/C=C/C=C/CC1CO1: barrier 73.8 ± 0.7 kcal/mol
- C=C=C/C=C/C=C/Cl.O: barrier 83.8 ± 0.7 kcal/mol
- OCC/C=C/C=C=CCl: barrier 99.4 ± 0.7 kcal/mol
Start: OC\C=C/C=C\C=C\CF
- O/C=C/C=C\C/C=C/CF: barrier 39.0 ± 0.7 kcal/mol
- OC[C@@H]1C=CC=C[C@@H]1CF: barrier 52.7 ± 2.1 kcal/mol
- C=C/C=C\C=C\CF.C=O: barrier 69.1 ± 2.1 kcal/mol
- O/C=C/C=C/C/C=C/CF: barrier 71.1 ± 0.7 kcal/mol
- C=CC=C=C/C=C/CF.O: barrier 74.8 ± 0.7 kcal/mol